Calculated reactions (gas phase, no zero-point energy; relative to separate molecules; closed-shell steps only)

**B/C(CC(C)C)=C(/C)N**

| product | barrier (eV) |
|---|---|
| BC(CC(C)C)C(C)=N | 1.98 ± 0.03 |
| [BH2-]=C(CC(C)C)C(=C)[NH3+] | 3.09 ± 0.03 |
| BC(=C)C(=C)N.CCC | 3.50 ± 0.09 |
| B/C(C)=C(/C)N.C=CC | 3.57 ± 0.09 |
| BC(=C=N)CC(C)C.C | 4.32 ± 0.03 |

**O=C(/C=C/C(O)O)c1ccccc1**

| product | barrier (eV) |
|---|---|
| C=CC(=O)c1ccccc1.O=CO | 3.51 ± 0.02 |

**C=C1[C@@H](Cl)C(=O)C[C@H]1SC**

| product | barrier (eV) |
|---|---|
| C=S.CC1=CCC(=O)C1Cl | 1.68 ± 0.03 |
| C=C(SC)C(=C)C(Cl)C=O | 3.18 ± 0.03 |
| C=C1C(Cl)=C(O)CC1SC | 3.27 ± 0.03 |
| C=C(C(Cl)=C=O)C(C)SC | 3.46 ± 0.03 |
| C=C1[C@@H](Cl)[C@@H](C=O)[C@H]1SC | 3.71 ± 0.09 |
| C=C=C(C/C(O)=C\Cl)SC | 4.41 ± 0.09 |

**CCC[C@@H](CC)[Si@H](C)N**

| product | barrier (eV) |
|---|---|
| CCCCCC.C[SiH]=N | 3.44 ± 0.03 |
| CCCCCC[SiH](C)N | 4.50 ± 0.03 |

**C[C@@H]1CCN[C@@H]([C@@H](C)O)O1**

| product | barrier (eV) |
|---|---|
| C[C@@H](O)CCN[C@@H]1O[C@@H]1C | 2.27 ± 0.03 |
| C=C[C@@H]1NCC[C@@H](C)O1.O | 3.32 ± 0.03 |
| C/C=C1/NCCC(C)O1.O | 3.61 ± 0.03 |
| C/C=C/CN[C@H](O)[C@@H](C)O | 3.68 ± 0.03 |

**CCC(=O)/C=C\C(O)c1ccc(F)cc1**

| product | barrier (eV) |
|---|---|
| C=CC(=O)CC.O=Cc1ccc(F)cc1 | 2.99 ± 0.05 |

**O=C(O)/C=C\C(O)F**

| product | barrier (eV) |
|---|---|
| OC(O)=C[C@@H]1O[C@H]1F | 1.77 ± 0.03 |
| OC1(O)C=CC(F)O1 | 1.87 ± 0.02 |
| F.O=C/C=C\C(=O)O | 1.94 ± 0.02 |
| O.O=C1C=CC(F)O1 | 2.08 ± 0.02 |
| OC(O)=C/C=C(\O)F | 2.13 ± 0.02 |
| F.O=C(O)C=C=CO | 2.75 ± 0.02 |
| O=C(O)C[C@@H]1O[C@H]1F | 3.15 ± 0.02 |
| OC(O)=C=CC(O)F | 3.39 ± 0.02 |

**C=C(/C=C/C)SN(O)[SiH](C)N**

| product | barrier (eV) |
|---|---|
| C/C=C/C(C)=[S+]/N([O-])[SiH](C)N | 1.23 ± 0.03 |
| C[C@@H]1C=C(SN(O)[Si@@H](C)N)C1 | 1.84 ± 0.03 |
| C=C1C[C@@H](C)ON([Si@H](C)N)S1 | 2.87 ± 0.03 |
| C=C1C[C@@H](C)N[Si@H](C)N(O)S1 | 2.92 ± 0.04 |
| CC/C=C1\CON([SiH](C)N)S1 | 3.13 ± 0.03 |

**C=CC(O)/C=C\C(=O)C(=O)OC**

| product | barrier (eV) |
|---|---|
| C=C/C(O)=C\C=C(/O)C(=O)OC | 1.32 ± 0.02 |
| COC(=O)C1(O)C=CC(O)=CC1 | 2.48 ± 0.02 |
| C#C.COC(=O)C(=O)C/C=C/O | 2.94 ± 0.02 |
| CCC(=O)/C=C\C(=O)C(=O)OC | 3.01 ± 0.02 |
| C=CC(=O)C(=O)OC.C=CC=O | 3.77 ± 0.02 |

**CC1=[C-][O+]=PC1.COC(=S)CF**

| product | barrier (eV) |
|---|---|
| CO/C(CF)=[S+]/C1=C(C)C[P-]O1 | -0.10 ± 0.09 |

**O=C(S)CCF.O=C1CC(Br)C1**

| product | barrier (eV) |
|---|---|
| O=C1CC(Br)C1.OC(=S)CCF | 1.10 ± 0.04 |
| CC(Br)CC(=O)SC(=O)CCF | 2.31 ± 0.04 |
| O=C(S)CC(Br)CC(=O)CCF | 2.67 ± 0.04 |

**BC1=CC(C)(C)N1CN**

| product | barrier (eV) |
|---|---|
| CC(C)=CC1=NC[NH2+][BH2-]1 | 1.28 ± 0.03 |
| C=[NH+][BH2-]C1=NC(C)(C)C1 | 2.28 ± 0.03 |
| BC1=CC(C)(C)N1.C=N | 2.49 ± 0.03 |